Computed barriers and reaction energies (gas phase, no zero-point energy; reactants and products apart; closed-shell steps only)

CCC(C)(C)[N:2]([O:1]CC)[CH2:3]C>>CCC(C)(C)/[N:2]=[CH:3]\C.CC[OH:1]
broken O1–N2, C3–H4; formed O1–H4
reaction energy -14 ± 1 kcal/mol   Ea = 62 ± 1 kcal/mol

---

O/C(Cl)=[C:1]1\C=N[C:2]1=S>>OC(Cl)=[C:1]=CN=[C:2]=S
broken C1–C2
reaction energy -6 ± 1 kcal/mol   Ea = 31 ± 1 kcal/mol

O/C(Cl)=[C:1]1\[CH:2]=[N:3][C:4]1=S>>OC(Cl)=[C:1]=[C:4]=S.[CH:2]#[N:3]
broken C1–C2, N3–C4
reaction energy 9 ± 1 kcal/mol   Ea = 44 ± 2 kcal/mol

S=C1N=C/C1=[C:2](\[OH:1])[Cl:3]>>S=C1N=CC1=[C:2]=[O:1].[ClH:3]
broken O1–H4, C2–Cl3; formed Cl3–H4
reaction energy 12 ± 1 kcal/mol   Ea = 50 ± 1 kcal/mol

S=C1N=C/[C:2]1=C(/Cl)[OH:1]>>S=C1N=C[CH:2]1C(Cl)=[O:1]
broken O1–H3; formed C2–H3
reaction energy -15 ± 1 kcal/mol   Ea = 56 ± 1 kcal/mol

S=C1/C(=C(\Cl)[OH:1])C=[N:2]1>>S=C1C(C(Cl)=[O:1])=C[NH:2]1
broken O1–H3; formed N2–H3
reaction energy -14 ± 1 kcal/mol   Ea = 75 ± 1 kcal/mol

---

CC(C#N)(O[PH2:3])[C:1](C)=[NH:2]>>C[C@]1(C#N)O[PH:3][C@:1]1(C)[NH2:2]
broken P3–H4; formed C1–P3, N2–H4
reaction energy -2 ± 1 kcal/mol   Ea = 43 ± 2 kcal/mol

CC(C#N)(O[PH2:3])[C:1](C)=[NH:2]>>C[C@]1(C#N)O[PH:3][NH:2][C@@H:1]1C
broken P3–H4; formed C1–H4, N2–P3
reaction energy -25 ± 1 kcal/mol   Ea = 47 ± 1 kcal/mol

CC(=N)C(C)(C#[N:1])O[PH2:2]>>CC(=N)C1(C)[C][NH:1][PH:2]O1
broken P2–H3; formed N1–P2, N1–H3
reaction energy 16 ± 1 kcal/mol   Ea = 55 ± 1 kcal/mol

CC(C#[N:2])(OP)C(=N)[CH3:1]>>CC1(OP)[C][NH:2][CH2:1]C1=N
broken C1–H3; formed C1–N2, N2–H3
reaction energy 37 ± 1 kcal/mol   Ea = 90 ± 2 kcal/mol

CC(C#N)(OP)[C:2]([CH3:1])=[NH:3]>>CC(C#N)(OP)[C:2]#[N:3].[CH4:1]
broken C1–C2, N3–H4; formed C1–H4
reaction energy 15 ± 1 kcal/mol   Ea = 106 ± 1 kcal/mol

---

CC1=CC([OH:3])S1.CC1C[S:1][C:2]1=N>>CC1=C[C@H]([O:3][C:2](=N)[C@H](C)C[SH:1])S1
broken S1–C2, O3–H4; formed S1–H4, C2–O3
reaction energy -17 ± 1 kcal/mol   Ea = 41 ± 1 kcal/mol